Loss of water, calculated reaction energy (gas phase, electronic energies; products apart; closed-shell steps only; ±0.6 kcal/mol)

reaction energy in kcal/mol
NC(=O)N(O)CO | NC(=O)/N=C\O.O | -36
C[C@](O)(S)[C@H](N)ON | CC(=S)C(N)ON.O | 17
CC[C@H](O)[C@@H]1C=CC1 | C/C=C/C1C=CC1.O | 13
C=C(CCl)B(C)OC(C)O | C=COB(C)C(=C)CCl.O | 21
C=NCC(C)(O)N(O)OC | C=NCC(=C)N(O)OC.O | 24
OCC1=C(O)C1 | C=C1C=C1O.O | 11
CC(O)(P)SCCN1CC1=O | CC(=P)SCCN1CC1=O.O | 8
CC(C)(C)CCSO | CC(C)(C)CC=S.O | 2
CC1(C)C[C@H](O)[C@@]1(C)O | CC1=C(O)CC1(C)C.O | 13
C[C@H]1C[C@](C)(O)NS1 | CC1=NSC(C)C1.O | 4
BOC[C@](O)(C=N)[C@H](O)CC | BOCC(O)(C=N)/C=C/C.O | 13
C=C(O)CC(O)NC | C=C(O)C/C=N/C.O | 12
CC(C)O/C(CO)=N/N | C=C(N=N)OC(C)C.O | 22
N=C(O)C#[N+][S-] | N#CC#[N+][S-].O | 11
CCC(O)(P)C=S | CCC(P)=C=S.O | 13